Calculated barriers for different R in [R]c1ccccc1 with imidazole ([4+2] cycloaddition) (electronic energies, gas phase; relative to separate molecules; lowest routes found; ±0.9 kcal/mol)

R = methyl: Cc1ccccc1.c1c[nH]cn1 → C[C@]12C=C[C@H](C=C1)[C@@H]1NC=N[C@@H]12

| R | barrier (kcal/mol) | reaction energy (kcal/mol) |
|---|---|---|
| hydroxy | 43.3 | 19.1 |
| cyanomethyl | 42.9 | 16.6 |
| bromo | 44.6 | 19.3 |
| methyl | 44.0 | 18.7 |
| formyl | 43.3 | 22.1 |
| methoxy | 44.8 | 22.7 |